Computed reactions, easiest found (electronic energies, gas phase; reactants and products apart; ±4 kJ/mol)

CC(=O)OC(=O)C[Si](C)(C)C.F

| product | barrier (kJ/mol) | reaction energy (kJ/mol) | kind |
|---|---|---|---|
| CC(O)(F)OC(=O)C[Si](C)(C)C | 132 | -35 | addition |
| CC(=O)F.C[Si](C)(C)CC(=O)O | 147 | -26 |  |
| CC(=O)OC(=O)F.C[Si](C)(C)C | 320 | 34 |  |
| CF.C[Si](C)(C)CC(=O)O[C]O | 465 | 261 |  |

---

CN.COCCC(=O)OC(C)=O

| product | barrier (kJ/mol) | reaction energy (kJ/mol) | kind |
|---|---|---|---|
| CNC(C)(O)OC(=O)CCOC | 112 | -52 | addition |

---

CC(=O)OC(=O)CB(O)O.NO

| product | barrier (kJ/mol) | reaction energy (kJ/mol) | kind |
|---|---|---|---|
| CC(=O)OC(O)(CB(O)O)NO | 131 | -35 | addition |
| CC(O)(NO)OC(=O)CB(O)O | 143 | -50 | addition |

---

CC1(Cl)CC(=O)CO1

| product | barrier (kJ/mol) | reaction energy (kJ/mol) | kind |
|---|---|---|---|
| CC1=CC(=O)CO1.Cl | 142 | 40 | loss of hydrogen chloride |
| C=C1CC(=O)CO1.Cl | 156 | 95 | loss of hydrogen chloride |
| CC(=O)CC(=O)CCl | 286 | 6 |  |
| C=C(Cl)CC(=O)CO | 311 | 67 |  |
| CC1(Cl)C=C(O)CO1 | 326 | 45 | [1,3] hydrogen shift |
| CC1(Cl)CC(O)=CO1 | 341 | 61 | [1,3] hydrogen shift |